Ring closure (ring of 5), calculated reaction energy and barrier (gas phase, electronic energies; closed-shell steps only; ±3 kJ/mol)

reaction energy, barrier in kJ/mol
NC(=C=S)C(O)(Br)CS → NC1=C([S-])[SH+]CC1(O)Br: 27, 33
C=CN(C#CF)OC → CO[N+]1=CCC(F)=[C-]1: -68, 100
C=C=CC1=NN/C1=C\O → C=C1C=C2N=[NH+][C-]2C1O: 95, 219
CC(C)(C)[O+]=C=NCC(N)=O → CC(C)(C)OC1=NCC(=O)[NH2+]1: 37, 107
C=NC1=CC/C1=N\C → C[N+]1=C2CC=C2[N-]C1: 138, 162